Easiest reactions found, calculated (gas phase, no zero-point energy; relative to the pair in contact; products in contact; machine-learned potential, ±3 kJ/mol)

reactant: C=CC/C=C/C#N.C[O-]
product: C=CC/C=[C-]/C#N.CO
reaction energy: -11 kJ/mol
barrier: 9 kJ/mol

reactant: C=[NH2+].CC/C=C\C#N
product: CC/C=C\C#[N+]CN
reaction energy: 13 kJ/mol
barrier: 16 kJ/mol